Calculated reaction path (gas phase, electronic energies; from a machine-learned potential, ±2 kJ/mol)

N=C1C=NC(=O)C1O → N#C/C=N\C(O)=C\O

Start (Å)
N 1.42 -0.04 -1.62
C 0.53 -0.30 -0.75
C -0.64 -1.18 -0.99
N -1.58 -1.07 -0.12
C -1.17 -0.05 0.80
O -1.90 0.56 1.53
C 0.32 0.21 0.65
O 0.71 1.54 0.85
H 2.09 0.63 -1.25
H -0.71 -1.85 -1.83
H 0.84 -0.47 1.34
H 0.06 1.93 1.45

Saddle point (Å), 292 kJ/mol above the start
N 1.17 0.46 -1.57
C 0.50 -0.40 -1.09
C -0.57 -1.41 -0.95
N -1.41 -1.22 -0.00
C -0.99 -0.00 0.64
O -1.63 1.05 0.57
C 0.36 -0.01 1.01
O 0.89 1.32 0.91
H 1.23 1.31 -0.09
H -0.64 -2.25 -1.63
H 1.03 -0.76 1.38
H 0.02 1.83 0.87

Product (Å), 77 kJ/mol from the start
N 1.98 -0.94 -1.92
C 0.89 -1.17 -1.62
C -0.47 -1.49 -1.24
N -1.20 -0.86 -0.40
C -0.80 0.24 0.34
O -1.87 0.98 0.72
C 0.45 0.53 0.75
O 0.59 1.61 1.58
H 1.51 1.72 1.81
H -0.90 -2.35 -1.74
H 1.32 -0.05 0.50
H -1.54 1.69 1.29

Changing bonds at start, saddle and product (Å; atoms numbered as listed): N1-H9 1.02, 1.72, 4.61; C2-C7 1.51, 2.15, 2.94; O8-H12 0.96, 1.00, 2.15; O6-H12 2.39, 1.85, 0.96; O8-H9 2.67, 1.05, 0.96


C[C-]1[S+]2NC12OCN → CC(=S)C(=N)OCN

Start (Å)
C -2.39 -1.28 1.10
C -1.66 -0.20 0.39
S -2.25 1.17 -0.57
N -0.50 1.17 -0.84
C -0.39 0.08 0.08
O 0.78 -0.48 0.45
C 1.86 -0.26 -0.45
N 2.34 1.09 -0.38
H -2.92 -0.90 1.97
H -1.67 -2.03 1.44
H -3.10 -1.78 0.45
H -0.06 2.02 -0.49
H 2.60 -1.00 -0.14
H 1.54 -0.47 -1.47
H 3.14 1.20 0.23
H 2.56 1.47 -1.28

Saddle point (Å), 92 kJ/mol above the start
C -2.32 -1.34 0.89
C -1.77 -0.09 0.33
S -2.64 1.22 -0.37
N -0.49 1.25 -0.92
C -0.48 0.29 0.03
O 0.64 -0.23 0.58
C 1.80 -0.24 -0.25
N 2.40 1.07 -0.32
H -2.73 -1.20 1.89
H -1.53 -2.10 0.95
H -3.12 -1.71 0.25
H 0.24 1.96 -0.75
H 2.44 -0.99 0.21
H 1.52 -0.55 -1.25
H 3.06 1.23 0.42
H 2.86 1.21 -1.21

Product (Å), -83 kJ/mol from the start
C -2.11 -1.39 0.52
C -1.95 -0.01 -0.05
S -3.18 1.02 -0.26
N -0.32 1.08 -1.46
C -0.55 0.38 -0.44
O 0.33 -0.17 0.45
C 1.71 -0.09 0.12
N 2.21 1.25 0.26
H -1.60 -1.45 1.48
H -1.63 -2.12 -0.13
H -3.16 -1.63 0.64
H 0.67 1.30 -1.54
H 2.17 -0.83 0.78
H 1.86 -0.41 -0.92
H 2.33 1.49 1.24
H 3.10 1.36 -0.20

Changing bonds at start, saddle and product (Å; atoms numbered as listed): S3-N4 1.77, 2.22, 3.10; S3-C5 2.25, 2.39, 2.71